Addition, calculated reaction energy and barrier (electronic energies, gas phase; relative to separate molecules; closed-shell steps only; machine-learned potential)

reaction energy, barrier in kcal/mol
- C=CO.NCCC(=O)O → CC(O)OC(=O)CCN: -18.5 ± 0.6, 28.8 ± 0.6
- Br.O=C(O)Cc1ccccc1 → O=C(O)C[C@H]1C=C[C@H](Br)C=C1: +13.3 ± 0.8, 39.0 ± 0.9
- C=CO.NCCC(=O)O → CC(O)NCCC(=O)O: -21.7 ± 0.6, 52.5 ± 0.6
- CC(=O)NCC(=O)O.CP(C)C → C/C(=N/CC(=O)O)O[PH](C)(C)C: +22.9 ± 0.8, 30.3 ± 0.8
- COCCC(=O)O.O=[O+][O-] → COC(CC(=O)O)OOO: -50.9 ± 0.4, 19.8 ± 2.0
- CC(=O)O.C[Si](C)(C)CC(=O)O → CC(O)(O)O/C(O)=C\[Si](C)(C)C: +27.9 ± 0.8, 42.7 ± 0.8
- C=CN(C)C.O=C(O)CCl → CN(C)CCO/C(O)=C\Cl: +11.1 ± 0.7, 57.7 ± 0.7
- C=COC.O=C(O)C[SiH3] → COC(C)O/C(O)=C\[SiH3]: +4.5 ± 0.6, 39.2 ± 0.6
- COCC(=O)O.c1cc[nH]c1 → O=C(O)COCC1C=CNC1: +1.1 ± 0.8, 71.6 ± 2.1
- C=P.CCC(=O)O → C/C=C(/O)OCP: +15.7 ± 0.5, 42.1 ± 0.5
- O=CCC(=O)O.c1c[nH]cn1 → O=C/C=C(/O)OC1CNC=N1: +21.6 ± 0.8, 39.9 ± 0.8
- C#CCC(=O)O.C=C/C=C/OC → C#CCC(O)(O)CC=C=COC: +13.5 ± 0.5, 48.9 ± 0.5
- C=CC(=C)OC.C=CCCC(=O)O → C=CC/C=C(/O)OC(C)(C=C)OC: +11.4 ± 0.5, 42.9 ± 0.5
- F.O=C(O)CC(F)(F)F → OC(O)(F)CC(F)(F)F: +0.9 ± 0.6, 36.0 ± 0.7
- C=CCCC(=O)O.O → CC(O)CCC(=O)O: -15.7 ± 0.3, 56.5 ± 0.3